Isomers by computed energy, kJ/mol (gas phase, no zero-point energy; best shapes found; ±2 kJ/mol)

C/C=N/C(C=O)CC  0
C/C=N/C1CCOC1  14
C=C(CCO)/N=C/C  30
C=CNC1CCOC1  39
C=CC(CO)/N=C/C  51

CC1=[Si-]OC(Cl)C1=[NH2+]  0
CC1[Si-]=[O+]C(Cl)=C1N  61
Cc1[siH]oc(Cl)c1N  84
N/C(C(=O)Cl)=C1\C[SiH2]1  179

C[C@H]1C[C@H](F)O[C@H]1Cl  0
C[C@@]1(Cl)CO[C@@H](F)C1  10
C[C@@H]1CO[C@@H](F)[C@@H]1Cl  16
F[C@H]1C[C@H](CCl)CO1  18
CC(Cl)(CF)CC=O  46
CC(Cl)(C=O)CCF  48
CC(Cl)(/C=C/F)CO  88

O=C(O)CC1CC=CSC1  0
C=CCC(C=S)CC(=O)O  89
C=CCS/C=C/CC(=O)O  99